Isomers, calculated energies in kJ/mol (gas phase, no zero-point energy; best shapes found; ±2 kJ/mol)

isomer,energy
CCCC(=O)OC[SiH3],0
COC1(O[SiH2]C)CC1,6
COC1(OC[SiH3])CC1,198